Calculated reactions and barriers (gas phase, electronic energies; from a machine-learned potential, ±0.6 kcal/mol)

reactant: FC(F)(F)[CH+][C@@H:1]1C[C@@H:2]1[CH3:3]
product: FC(F)(F)/C=[CH:1]/C[CH+:2][CH3:3]
bonds: broken C1-C2, C2-H4, C3-H5; formed C2-H5, C3-H4
barrier: 25.7 kcal/mol
reaction energy: 7.2 kcal/mol

reactant: FC(F)(F)[CH+][C@@H:1]1[CH2:2][C@@H:3]1[CH3:4]
product: FC(F)(F)/C=[CH:1]/[CH+:3][CH2:2][CH3:4]
bonds: broken C1-C2, C3-C4; formed C2-C4
barrier: 27.2 kcal/mol
reaction energy: -2.2 kcal/mol